[R]C=CC#N with methanethiol (addition): computed barriers for 9 substituents R (gas phase, electronic energies; relative to separate molecules; lowest routes found; machine-learned potential, ±2 kJ/mol)

R = methylthio: CS.CS/C=C\C#N → CSC(CC#N)SC

| R | barrier (kJ/mol) | reaction energy (kJ/mol) |
|---|---|---|
| methyl | 203 | -89 |
| chloromethyl | 186 | -90 |
| benzyl | 197 | -93 |
| bromo | 207 | -103 |
| 4-aminophenyl | 185 | -77 |
| silyl | 196 | -94 |
| methoxymethyl | 209 | -95 |
| aminomethyl | 191 | -98 |
| methylthio | 174 | -86 |